Easiest reactions found, calculated (electronic energies, gas phase; reactants and products apart; closed-shell steps only)

reaction, barrier, reaction energy (kcal/mol)
O=NC(=O)O[C@]1(Br)O[C@H]2O[C@H]21>>O=C1O[C@H]2O[C@@H]12.O=NC(=O)Br  31.4 ± 2.1  0.9 ± 2.1
O=NC(=O)O[C@]1(Br)O[C@H]2O[C@H]21>>O=CC(OC(=O)N=O)C(=O)Br  31.5 ± 2.1  -47.8 ± 2.1
O=NC(=O)O[C@]1(Br)O[C@H]2O[C@H]21>>O=NC(=O)O[C@H]1O[C@H]1C(=O)Br  34.0 ± 2.1  -30.9 ± 2.1
C[SiH2]C(N)=S>>C[SiH2]C(=N)S  39.0 ± 0.3  12.1 ± 0.3
C[SiH2]C(N)=S>>C/[SiH]=C(/N)S  54.1 ± 0.4  36.5 ± 0.4
C[SiH2]C(N)=S>>C[SiH]1SC1=N.[H][H]  58.3 ± 0.4  32.7 ± 0.3
C[SiH2]C(N)=S>>C[Si@H]1S[C@@H]1N  63.6 ± 0.4  -1.6 ± 0.4
C[SiH2]C(N)=S>>C=[SiH]C(N)=S.[H][H]  90.6 ± 0.4  57.1 ± 0.4
CC1(O)CCSOC1>>CC(O)(CO)CC=S  68.1 ± 0.6  1.4 ± 0.6
CC1(O)CCSOC1>>C=C1CCSOC1.O  69.8 ± 0.6  16.3 ± 0.6
CC1(O)CCSOC1>>CC(O)(C=O)CCS  70.3 ± 2.1  -7.0 ± 0.6
CC1(O)CCSOC1>>C=CC(C)(O)COS  84.6 ± 2.1  23.1 ± 0.6
CC1(O)CCSOC1>>CCSOCC(C)=O  90.1 ± 0.6  9.0 ± 0.6
CC1(O)CCSOC1>>COSCCC(C)=O  91.1 ± 0.6  7.3 ± 0.6
CC1(O)CCSOC1>>C.O=C1CCSOC1  91.4 ± 0.6  12.4 ± 0.6
CC1(O)CCSOC1>>C[C@H]1COSC[C@H]1O  103.6 ± 0.6  0.3 ± 0.6
C#CC(C)(C)N(C)C(C)C>>C#C.C=C(C)N(C)C(C)C  57.7 ± 0.7  19.0 ± 0.7
C#CC(C)(C)N(C)C(C)C>>C=C1CC1(C)N(C)C(C)C  89.2 ± 2.1  2.2 ± 0.7
CC1(P)CCC1.PCC(P)=S>>CC1(PC(P)=S)CCC1.CP  67.5 ± 0.8  -5.0 ± 0.8
C#CCC1C=C1.F/N=C1\COO1>>FNC1(C=C=CC2C=C2)COO1  34.5 ± 0.8  -18.8 ± 0.8
C#CCC1C=C1.F/N=C1\COO1>>C#CC[C@H]1C[C@H]1N(F)C1=COO1  35.2 ± 0.9  -33.7 ± 0.8
CC1=C(N)C[C@](C)(S)[C@H]1N>>CC1=C(N)CC(C)([S-])C1=[NH2+].[H][H]  51.0 ± 0.7  30.0 ± 0.7
CC1=C(N)C[C@](C)(S)[C@H]1N>>C[C@@]12S[C@@](C)(C[C@@H]1N)[C@H]2N  63.9 ± 2.1  4.7 ± 0.7
CC1=C(N)C[C@](C)(S)[C@H]1N>>CC(=S)C/C(N)=C(/C)CN  69.7 ± 0.7  18.0 ± 0.7
CC1=C(N)C[C@](C)(S)[C@H]1N>>CC(=S)C(N)/C(C)=C(\C)N  76.2 ± 0.7  15.5 ± 0.7
CC1=C(N)C[C@](C)(S)[C@H]1N>>C/C=C(/N)CC(C)(S)C=N  76.2 ± 0.7  17.5 ± 0.7
CC1=C(N)C[C@](C)(S)[C@H]1N>>C[C@H]1C(=N)C[C@](C)(S)[C@H]1N  77.6 ± 0.7  0.5 ± 0.7
CC1=C(N)C[C@](C)(S)[C@H]1N>>C[C@@H]1[C@@]2(N)[C@@](C)(S)C[C@@]12N  78.2 ± 2.1  31.2 ± 0.7
CC1=C(N)C[C@](C)(S)[C@H]1N>>C/C(C=N)=C(\N)CC(C)S  97.1 ± 0.7  10.1 ± 0.7
CC1=C(N)C[C@](C)(S)[C@H]1N>>CC(=C=N)C(N)C(C)(C)S  108.5 ± 0.8  25.9 ± 0.7
B[C@H]1C[C@@H]1C(=C)C>>BC1CC=C(C)C1  48.9 ± 2.1  -16.9 ± 0.5
B[C@H]1C[C@@H]1C(=C)C>>B/C=C/C=C(C)C  75.6 ± 0.5  -8.7 ± 0.5